Isomers, calculated energies in kcal/mol (electronic energies, gas phase; best shapes found; machine-learned potential, ±2 kcal/mol)

isomer,energy
CC1C[NH+]([S-])C(C)O1,0.0
CCOC(C)/C=N/S,3.4
CCOC(C)/C=N\S,3.8
C=NSC(C)OCC,4.9
CCOC(C)CN=S,20.9
CC/[O+]=C(\C)CN[S-],33.2